Loss of methanethiol, calculated (gas phase, no zero-point energy; products apart; closed-shell steps only)

barrier, reaction energy in kcal/mol
- CSC(S)COCP → CS.PCOCC=S: 37.7 ± 0.6, +22.3 ± 0.6
- CSC(=S)CCl → CS.S=C=CCl: 66.9 ± 0.4, +39.8 ± 0.4
- C=C(C)OC(C)(OC)SC → C=C(C)OC(=C)OC.CS: 61.1 ± 0.8, +22.3 ± 0.7
- C[BH-]1O[S+]1C → CB=O.CS: 59.5 ± 2.3, -29.6 ± 0.4
- C=C(SC)/C(C)=C\P → C=C=C(C)C=P.CS: 51.5 ± 0.6, +32.6 ± 0.6
- C=NCCC(C)SC → C=CCCN=C.CS: 73.3 ± 0.6, +24.2 ± 0.6